Calculated reactions, lowest barriers found (gas phase, electronic energies; products apart, ions in contact; ±0.03 eV)

From C=C/N=C(\C)C(O)OCF
  C=CN[C@]1(C)O[C@@H]1OCF   barrier 1.45 eV   ΔE 0.72 eV
  C=C/N=C(\C)C=O.OCF   barrier 2.16 eV   ΔE 0.72 eV
  C=CN/C(C)=C/O.O=CF   barrier 2.49 eV   ΔE 0.51 eV
  O[C@H](OCF)[C@H]1CCC=N1   barrier 3.54 eV   ΔE -0.54 eV

From CON1/C(=C(\O)F)C1S
  C=O.O[C@H](F)C1=N[C@H]1S   barrier 1.29 eV   ΔE -1.13 eV

From CC#CC(C=[N+]([O-])[O-])CC#N
  CC#C/C(=C/N([O-])O)CC#N   barrier 1.06 eV   ΔE 0.70 eV
  N#CCC1C=[N+]([O-])O1.[C-]#CC   barrier 2.95 eV   ΔE 2.50 eV